Computed reactions, easiest found (gas phase, electronic energies)

Reactant: C=C=C(F)C1=C(P)C1
Product: C=C/C(F)=C1/CC1=P
Barrier: 24 ± 1 kcal/mol
Reaction energy: -25 ± 1 kcal/mol

Reactant: C=C=C(F)C1=C(P)C1
Product: C=C=C(F)[C@@]12C[C@@H]1P2
Barrier: 43 ± 1 kcal/mol
Reaction energy: -12 ± 1 kcal/mol

Reactant: C=C=C(F)C1=C(P)C1
Product: C#C/C(F)=C1/CC1P
Barrier: 47 ± 1 kcal/mol
Reaction energy: -10 ± 1 kcal/mol

Reactant: CC1(C#N)CC=C1P
Product: C=C/C(P)=C(/C)C#N
Barrier: 35 ± 1 kcal/mol
Reaction energy: -8 ± 1 kcal/mol

Reactant: CC1(C#N)CC=C1P
Product: C=C/C(P)=C(\C)C#N
Barrier: 38 ± 1 kcal/mol
Reaction energy: -7 ± 1 kcal/mol

Reactant: CC1(C#N)CC=C1P
Product: CC(=C=N)CC=C=P
Barrier: 54 ± 1 kcal/mol
Reaction energy: +28 ± 1 kcal/mol

Reactant: CC1(C#N)CC=C1P
Product: CC(C#N)CC=C=P
Barrier: 63 ± 2 kcal/mol
Reaction energy: +2 ± 1 kcal/mol

Reactant: CC1(C#N)CC=C1P
Product: CC12[C]NPC1=CC2
Barrier: 64 ± 1 kcal/mol
Reaction energy: +39 ± 1 kcal/mol